Calculated reactions (gas phase, electronic energies; products apart; closed-shell steps only; machine-learned potential)

reactant: COC(C[NH2:1])C[C:2](C)=[CH2:3]
product: COC1C[NH:1][C:2](C)([CH3:3])C1
bonds: broken N1–H4; formed N1–C2, C3–H4
barrier: 244 ± 3 kJ/mol
reaction energy: -52 ± 3 kJ/mol

reactant: C=C(C)C[CH:1](OC)[CH2:2][NH2:3]
product: C=C(C)C[C:1](OC)=[CH2:2].[NH3:3]
bonds: broken C1–H4, C2–N3; formed N3–H4
barrier: 313 ± 3 kJ/mol
reaction energy: 37 ± 3 kJ/mol

reactant: C=C(C)[CH2:1][CH:2](OC)[CH2:3]N
product: C=C(C)/[CH:1]=[CH:2]\OC.N[CH3:3]
bonds: broken C1–H4, C2–C3; formed C3–H4
barrier: 348 ± 9 kJ/mol
reaction energy: 92 ± 3 kJ/mol

reactant: CO[CH:1](C[C:3](C)=[CH2:4])[CH2:2]N
product: CO[C@@H:1]1C[C@@:3](C)([CH2:2]N)[CH2:4]1
bonds: broken C1–C2; formed C1–C4, C2–C3
barrier: 393 ± 9 kJ/mol
reaction energy: 12 ± 3 kJ/mol

reactant: COC(CN)C[C:1]([CH3:2])=[CH2:3]
product: COC(CN)C[C:1]#[CH:3].[CH4:2]
bonds: broken C1–C2, C3–H4; formed C2–H4
barrier: 493 ± 3 kJ/mol
reaction energy: 139 ± 3 kJ/mol